Calculated reactions, lowest barriers found (electronic energies, gas phase; products apart; closed-shell steps only)

product, barrier, reaction energy (kJ/mol)

CC(N)=C1C=C2CC2=C1
CC(=N)C1=CC2=C(C1)C2	166 ± 3	-4 ± 3  ([1,7] hydrogen shift)
C=C1C=CC(C(C)=N)=C1	276 ± 3	-265 ± 3
B[C@@H](C)/C(F)=C1\C[C@H]1C
B/C(C)=C(F)/C(C)=C\C	237 ± 9	-95 ± 3
CCN1[C@@H](C)S[C@]1(N)[SiH2]O
CCN(C(=[NH2+])[SiH2]O)C(C)[S-]	72 ± 3	2 ± 3  (ring opening)
C/C=N/CC.NC(=S)[SiH2]O	161 ± 3	6 ± 3  (retro-[2+2] cycloaddition)
CCN1[C@@H](C)S[C@]1([NH3+])[SiH-]O	267 ± 3	194 ± 3  ([1,3] hydrogen shift)